Lowest calculated barriers found (gas phase, no zero-point energy; relative to separate molecules; products apart, ions in contact)

Reactions of C=CCC[N+](=C)C

| product | barrier (kcal/mol) | reaction energy (kcal/mol) |
|---|---|---|
| CC1C=[N+](C)CC1 | 42.5 ± 0.5 | -28.4 ± 0.5 |
| CC1CC=[N+](C)C1 | 45.7 ± 2.1 | -28.4 ± 0.5 |
| C[N+]1(C)CC=CC1 | 60.3 ± 0.7 | -14.1 ± 0.5 |
| C=CC=C.C=[NH+]C | 69.3 ± 0.5 | 16.4 ± 0.5 |
| C=NCC[CH+]CC | 76.0 ± 0.5 | 38.3 ± 0.5 |

Reactions of C=CN(C)C.CS(=O)(=O)C#N

| product | barrier (kcal/mol) | reaction energy (kcal/mol) |
|---|---|---|
| C=S(=O)([O-])C#N.CC=[N+](C)C | 25.9 ± 0.8 | 20.1 ± 0.8 |
| CCC=[N+](C)C.N#CS(=O)[O-] | 62.1 ± 0.8 | -17.0 ± 0.8 |

Reactions of C#CN1CS1.N/N=C\C[SiH3]

| product | barrier (kcal/mol) | reaction energy (kcal/mol) |
|---|---|---|
| C=C(C(C[SiH3])N=N)N1CS1 | 29.6 ± 0.7 | -40.6 ± 0.7 |
| C=C=NC[S-].[NH2+]=N/C=C\[SiH3] | 36.3 ± 2.1 | 5.5 ± 2.1 |
| C=C(N(N)/C=C/[SiH3])N1CS1 | 40.4 ± 0.7 | -38.4 ± 0.7 |

Reactions of N#CCO.c1ccoc1

| product | barrier (kcal/mol) | reaction energy (kcal/mol) |
|---|---|---|
| OCC1=N[C@@H]2C=C[C@H]1O2 | 33.9 ± 0.6 | 10.7 ± 0.6 |
| N#CCOC1C=COC1 | 49.6 ± 0.6 | 0.8 ± 0.6 |
| OC=C=NC1C=COC1 | 50.9 ± 0.6 | 27.2 ± 0.6 |
| N#CCOC1CC=CO1 | 53.2 ± 0.6 | -6.4 ± 0.6 |
| N#C[C@@H](O)[C@@H]1C=CCO1 | 57.1 ± 2.1 | -8.3 ± 0.6 |

Reactions of CO.N#CCl

| product | barrier (kcal/mol) | reaction energy (kcal/mol) |
|---|---|---|
| COC(=N)Cl | 46.5 ± 0.4 | -24.3 ± 0.4 |
| C/N=C(\O)Cl | 71.1 ± 0.4 | -24.5 ± 0.4 |

Reactions of CC#N.CN(C)C

| product | barrier (kcal/mol) | reaction energy (kcal/mol) |
|---|---|---|
| C=C=N.CN(C)C | 37.1 ± 0.5 | 27.9 ± 0.5 |
| [CH2-][N+](C)(C)C(C)=N | 55.2 ± 0.5 | 55.0 ± 0.5 |
| CC(=N)CN(C)C | 71.9 ± 0.5 | -6.9 ± 0.5 |
| C/N=C(/C)N(C)C | 79.2 ± 0.5 | -2.4 ± 0.5 |

Reactions of COCC#N.FB(F)F

| product | barrier (kcal/mol) | reaction energy (kcal/mol) |
|---|---|---|
| COC/C(F)=N/B(F)F | 33.3 ± 0.6 | 11.5 ± 0.6 |
| C=C=[NH+][B-](F)(F)F.C=O | 56.5 ± 0.6 | 19.5 ± 0.7 |
| F.N#CCOCB(F)F | 65.1 ± 0.6 | 33.6 ± 0.6 |
| C=O.CC#[N+][B-](F)(F)F | 88.7 ± 0.7 | -4.1 ± 0.6 |

Reactions of S=C1CC1(S)Cl

| product | barrier (kcal/mol) | reaction energy (kcal/mol) |
|---|---|---|
| C=C(S)C(=S)Cl | 18.7 ± 0.4 | -23.7 ± 0.5 |
| C=C1SC1(S)Cl | 22.0 ± 0.5 | -8.0 ± 0.4 |
| S[C@@]12C[C@@]1(Cl)S2 | 42.6 ± 0.5 | 7.3 ± 0.4 |
| S[C@@]12C[C@]1(Cl)S2 | 43.7 ± 0.4 | 7.3 ± 0.4 |
| C=C(Cl)C(=S)S | 51.0 ± 0.4 | -25.7 ± 0.4 |
| Cl.S=C1C=C1S | 55.7 ± 0.4 | 11.2 ± 0.4 |
| SC1=C(SCl)C1 | 56.1 ± 2.1 | 12.8 ± 0.4 |

Reactions of C=C1[C@@H](O)[C@@]1(C)[C@H](N)OO

| product | barrier (kcal/mol) | reaction energy (kcal/mol) |
|---|---|---|
| C=C(C=O)/C(C)=C/OO.N | 34.7 ± 2.1 | -8.3 ± 0.7 |
| C=C1[C@@H](O)[C@@]1(C)C=N.OO | 50.7 ± 0.7 | 20.6 ± 0.7 |
| C=C(C=O)[C@H](C)[C@H](N)OO | 73.8 ± 0.7 | -28.3 ± 0.7 |

Reactions of CCO.N#COc1ccccc1

| product | barrier (kcal/mol) | reaction energy (kcal/mol) |
|---|---|---|
| CCOC(=N)Oc1ccccc1 | 46.6 ± 0.8 | -25.6 ± 0.8 |

Reactions of N#COC(=S)Cl

| product | barrier (kcal/mol) | reaction energy (kcal/mol) |
|---|---|---|
| O=C=NC(=S)Cl | 46.9 ± 0.4 | -28.9 ± 0.4 |
| N#CCl.O=C=S | 51.7 ± 0.4 | -30.9 ± 0.4 |

Reactions of N#CC(=O)O.O=[O+][O-]

| product | barrier (kcal/mol) | reaction energy (kcal/mol) |
|---|---|---|
| N#CC(=O)OOOO | 20.0 ± 0.6 | 15.5 ± 0.6 |